Calculated reactions, lowest barriers found (gas phase, electronic energies; relative to separate molecules; machine-learned potential, ±0.8 kcal/mol)

From CC1C=C(S)C1.CP(S)CC=S
→ C[C@H]1CC(=S)[C@@H]1[C@@H](S)CP(C)S: Ea = 14.4 kcal/mol, ΔE = -31.2 kcal/mol  (addition)
→ C[C@H]1CC(=S)[C@@H]1SCCP(C)S: Ea = 14.4 kcal/mol, ΔE = -30.0 kcal/mol  (addition)
→ C[C@H]1C=C(S)[C@@H]1SCCP(C)S: Ea = 20.1 kcal/mol, ΔE = -23.1 kcal/mol  (addition)
→ CC1=CC(S)(SCCP(C)S)C1: Ea = 20.8 kcal/mol, ΔE = -22.3 kcal/mol  (addition)